Computed activation energies (gas phase, no zero-point energy; closed-shell steps only; ±3 kJ/mol)

product, barrier (kJ/mol)

Start: CCC(C)(F)CC#COCCl
CC/C(C)=C\C#COCCl.F	255  (loss of hydrogen fluoride)

* * *

Start: N#CC(F)(OOC=O)PO
N#CC(=O)F.O=COPO	104
N#CC(F)(OO)POC=O	231
F.N#C/C(OOC=O)=P\O	251  (loss of hydrogen fluoride)

* * *

Start: NCC(=O)/C=C1\OC1=S
NCC(=O)/C=C(\[O-])C#[S+]	35  (ring opening)
C=N.O=C=CC1OC1=S	255
OC1(/C=C2\OC2=S)CN1	268
NCC(O)=C=C1SC1=O	272